Loss of methanethiol, calculated reaction energy (gas phase, no zero-point energy; products apart; closed-shell steps only; ±3 kJ/mol)

reaction energy in kJ/mol
CCP(C)C(C)(N)SC | C=C(N)P(C)CC.CS | 83
CC/C(CCS)=C(\N)O | C=C(CC)C(N)=O.CS | -5
CC/N=C(/OC)PCS | C/C=N/C(=P)OC.CS | 106
CO/C(C)=C(/C)C(C)S | C/C=C(\C)C(C)=O.CS | -15
CSS[C@H]1C[C@@H]1Br | CS.S=C1CC1Br | 161
CCCC(=N)CS | CCCC#N.CS | 22